Computed activation energies (gas phase, electronic energies; relative to separate molecules; closed-shell steps only)

reactant: C[C@H]1[C@@H](N)[C@@]12CN2
product: CCC(N)C1=NC1
barrier: 70.3 ± 2.1 kcal/mol

reactant: C[C@H]1[C@@H](N)[C@@]12CN2
product: CC1=C(CN)C1N
barrier: 83.1 ± 2.1 kcal/mol

reactant: C[C@H]1[C@@H](N)[C@@]12CN2
product: CC1C(N)=C1CN
barrier: 85.9 ± 2.1 kcal/mol

reactant: CCC/C(N)=C/P
product: CCCC(=N)C=P.[H][H]
barrier: 53.0 ± 0.5 kcal/mol

reactant: CCC/C(N)=C/P
product: C=C.C=C(N)CP
barrier: 60.9 ± 0.5 kcal/mol

reactant: CCC/C(N)=C/P
product: CCCC(=N)CP
barrier: 62.7 ± 0.5 kcal/mol

reactant: CCC/C(N)=C/P
product: NC1(CP)CCC1
barrier: 89.4 ± 2.1 kcal/mol

reactant: CC(C)[C@H](C)O[C@@H](C)C=N
product: C=CC(C)C.CC(O)C=N
barrier: 68.0 ± 0.7 kcal/mol

reactant: CC(C)[C@H](C)O[C@@H](C)C=N
product: C/C(=C\N)OC(C)C(C)C
barrier: 71.7 ± 0.7 kcal/mol

reactant: CC(C)[C@H](C)O[C@@H](C)C=N
product: CC(=O)C=N.CCC(C)C
barrier: 90.4 ± 2.1 kcal/mol

reactant: CC(C)[C@H](C)O[C@@H](C)C=N
product: C/C=[O+]/[C-](C)C=N.CCC
barrier: 92.8 ± 0.7 kcal/mol

reactant: CC(C)[C@H](C)O[C@@H](C)C=N
product: C.CC(C)=COC(C)C=N
barrier: 116.7 ± 0.7 kcal/mol

reactant: N#CO[SiH]1CC1
product: O=C=N[SiH]1CC1
barrier: 39.7 ± 1.0 kcal/mol

reactant: N#CO[SiH]1CC1
product: N#CCC[SiH]=O
barrier: 63.1 ± 0.4 kcal/mol

reactant: C=C1C(=O)C1N
product: C=C=C([O-])C=[NH2+]
barrier: 7.7 ± 0.4 kcal/mol

reactant: CN(N)/C(C#N)=C(\[SiH3])NS
product: CN(N)c1c([SiH3])[nH]sc1=N
barrier: 31.9 ± 0.7 kcal/mol

reactant: CN(N)/C(C#N)=C(\[SiH3])NS
product: CN(N)C(=C=N)/C([SiH3])=N/S
barrier: 53.4 ± 0.7 kcal/mol

reactant: C#CCC1=C(F)CSCN1
product: C#CC/C(=[NH+]/C[S-])C(=C)F
barrier: 43.2 ± 0.7 kcal/mol

reactant: C#CCC1=C(F)CSCN1
product: C#CCC(=N)C(=C)F.C=S
barrier: 43.4 ± 0.8 kcal/mol

reactant: C#CCC1=C(F)CSCN1
product: C#CCC1=C(F)CS[CH-][NH2+]1
barrier: 79.7 ± 0.7 kcal/mol

reactant: N=N[C@H]1CC[C@@H]1F
product: CCC(F)[CH-][N+]#N
barrier: 62.0 ± 0.5 kcal/mol

reactant: N=N[C@H]1CC[C@@H]1F
product: F.N=NC1=CCC1
barrier: 72.0 ± 0.5 kcal/mol

reactant: N=N[C@H]1CC[C@@H]1F
product: C1=CCC1.F.N#N
barrier: 73.7 ± 0.5 kcal/mol

reactant: C=CC(C)(C)N1SS1.CC(F)=C=C=O
product: C=C(F)C(=C=O)CCC(C)(C)N1SS1
barrier: 30.9 ± 1.0 kcal/mol

reactant: C=CC(C)(C)N1SS1.CC(F)=C=C=O
product: CC(C)([C@H]1C[C@](C)(F)C#CO1)N1SS1
barrier: 43.6 ± 1.0 kcal/mol

reactant: C=CC(C)(C)N1SS1.CC(F)=C=C=O
product: CC(C)([C@H]1COC#C[C@]1(C)F)N1SS1
barrier: 51.4 ± 1.1 kcal/mol

reactant: C=CC(S)=C=N.CC1CC(=S)C1
product: C=CC(=S)C(=N)[C@@]1(S)C[C@@H](C)C1
barrier: 19.6 ± 0.9 kcal/mol

reactant: C=CC(S)=C=N.CC1CC(=S)C1
product: C=CC(=S)C(=N)[C@@]1(S)C[C@H](C)C1
barrier: 19.8 ± 0.8 kcal/mol

reactant: C=CC(S)=C=N.CC1CC(=S)C1
product: C=C/C(S)=C\NSC1=CC(C)C1
barrier: 37.4 ± 0.9 kcal/mol

reactant: C=CC(S)=C=N.CC1CC(=S)C1
product: C=C[C@](S)(C=N)SC1=C[C@H](C)C1
barrier: 39.6 ± 0.8 kcal/mol

reactant: C=CC(S)=C=N.CC1CC(=S)C1
product: C=C[C@](S)(C=N)SC1=C[C@@H](C)C1
barrier: 40.5 ± 0.8 kcal/mol

reactant: C=CC(S)=C=N.CC1CC(=S)C1
product: C=CC(=C=N)SC(=S)CC(C)C
barrier: 56.7 ± 0.9 kcal/mol

reactant: C[C@]1(F)CNO[C@]1(C)NO
product: C/C(=N\O)C(C)(F)CNO
barrier: 56.1 ± 0.7 kcal/mol

reactant: C[C@]1(F)CNO[C@]1(C)NO
product: C=C1CNOC1(C)NO.F
barrier: 62.1 ± 0.7 kcal/mol

reactant: C[C@]1(F)CNO[C@]1(C)NO
product: CC1=CNOC1(C)NO.F
barrier: 62.9 ± 0.7 kcal/mol

reactant: C[C@]1(F)CNO[C@]1(C)NO
product: C[C@@](O)(NO)[C@@](C)(F)C=N
barrier: 71.8 ± 2.1 kcal/mol

reactant: C[C@]1(F)CNO[C@]1(C)NO
product: C[C@@H]1ONC[C@]1(C)F.N=O
barrier: 109.7 ± 0.7 kcal/mol

reactant: CC1=C=C2C(=O)OC2(N)ON1
product: CC(=N)C#CC(=O)OC(N)=O
barrier: 8.6 ± 0.8 kcal/mol

reactant: CC1=C=C2C(=O)OC2(N)ON1
product: C/C(=[NH+]/[O-])C1=C(C(N)=O)C1=O
barrier: 14.5 ± 0.8 kcal/mol